Computed reactions, easiest found (gas phase, no zero-point energy; products apart; closed-shell steps only; from a machine-learned potential)

Start: C=CC(Cl)=[N+]=C=C[O-]
  O=CC1=NC(Cl)=CC1   barrier 0.47 ± 0.03 eV, reaction energy -2.21 ± 0.02 eV
  C=C/C(Cl)=N/C=C=O   barrier 0.96 ± 0.02 eV, reaction energy -1.47 ± 0.02 eV
  C=C/C(Cl)=N\C=C=O   barrier 1.08 ± 0.02 eV, reaction energy -1.20 ± 0.02 eV
  [C-]#[N+]C(Cl)C=C.[C-]#[O+]   barrier 1.16 ± 0.02 eV, reaction energy -0.96 ± 0.02 eV
  [C-]#[N+]C(Cl)(C=C)C=O   barrier 2.08 ± 0.03 eV, reaction energy -0.82 ± 0.02 eV
  C=C=C(Cl)N=C=CO   barrier 2.54 ± 0.03 eV, reaction energy 0.51 ± 0.03 eV

Start: C/C(Cl)=C(/Br)C(C)O
  C=C/C(Br)=C(\C)Cl.O   barrier 3.17 ± 0.02 eV, reaction energy 0.52 ± 0.02 eV
  Br.CC(O)=C=C(C)Cl   barrier 3.25 ± 0.02 eV, reaction energy 1.16 ± 0.02 eV
  C.C=C(Cl)/C(Br)=C/O   barrier 3.31 ± 0.03 eV, reaction energy 0.67 ± 0.02 eV
  C[C@@H](Cl)[C@]1(Br)O[C@@H]1C   barrier 3.43 ± 0.02 eV, reaction energy 0.39 ± 0.02 eV
  C/C(Cl)=C/Br.CC=O   barrier 3.54 ± 0.02 eV, reaction energy 0.63 ± 0.02 eV

Start: CC(CCl)C(O)=S
  CC(CCl)C(=O)S   barrier 1.30 ± 0.02 eV, reaction energy -0.08 ± 0.02 eV
  C=C(C)C(O)=S.Cl   barrier 2.58 ± 0.02 eV, reaction energy 0.66 ± 0.02 eV
  CCC(Cl)C(O)=S   barrier 2.98 ± 0.02 eV, reaction energy 0.10 ± 0.02 eV
  C=CC.OC(=S)Cl   barrier 3.14 ± 0.09 eV, reaction energy 1.31 ± 0.02 eV
  CCCCl.O=C=S   barrier 3.40 ± 0.02 eV, reaction energy -0.37 ± 0.02 eV
  C[C@@H]1[C@@H](Cl)[C@]1(O)S   barrier 3.49 ± 0.02 eV, reaction energy 1.22 ± 0.02 eV

Start: NN1CCCNC1
  C=NCCCNN   barrier 2.78 ± 0.02 eV, reaction energy 0.72 ± 0.02 eV
  C=NCN(N)CC   barrier 4.82 ± 0.02 eV, reaction energy 0.74 ± 0.02 eV